Loss of water, calculated (electronic energies, gas phase; closed-shell steps only; from a machine-learned potential)

barrier in kcal/mol
C[C@@H](Br)C[C@H](C)O>>C/C=C\C(C)Br.O  68.1 ± 0.5
OC(Cl)C1=C(S)CCC1>>O.S=C1CCC/C1=C/Cl  42.0 ± 0.6
C[C@H](O)[C@H]1OCC[C@H]1NO>>C[C@H](O)[C@H]1OCCC1=N.O  68.1 ± 0.7
CC(CCCl)CNO>>CC(C=N)CCCl.O  61.6 ± 0.6
C=CC(O)(C#N)CON>>C=C/C(C#N)=C/ON.O  75.3 ± 0.6
CNC(Cl)C(C)(C)O>>C=C(C)C(Cl)NC.O  72.8 ± 0.6
C/C=C(\OC)C(N)O>>C/C=C(/C=N)OC.O  54.2 ± 0.6
C[C@H](O)CO[C@H]1CCN1>>C/C=C/OC1CCN1.O  78.5 ± 0.6
O=C1CCC(O)(O)C1>>O.O=C1CCC(=O)C1  49.0 ± 0.3
C[C@@H](Br)C[C@H](C)O>>C/C=C/C(C)Br.O  68.3 ± 0.5
CS/C(N)=C(/O)CO>>C=C([O-])C(=[NH2+])SC.O  44.3 ± 0.6
C[C@@H](Br)C[C@H](C)O>>C=CCC(C)Br.O  69.8 ± 0.5
CC1(O)CCC=C1F>>CC1=C(F)C=CC1.O  64.8 ± 0.6
CCC(CO)C(C)C>>C=C(CC)C(C)C.O  71.6 ± 0.3
C/C=C(\OC)C(N)O>>C=C/C(=C/N)OC.O  71.6 ± 0.6
CC(=S)C(N)(O)CO>>CC(=S)C(=N)CO.O  58.5 ± 0.6
CB1BCC(O)C1=O>>CB1BC=CC1=O.O  48.6 ± 0.6
C=C(Cl)C(N)(O)/C=C\C>>C=C(Cl)C(=N)/C=C\C.O  60.5 ± 0.6
C[C@H](O)[C@@H](C)C(C)(C)S>>C=CC(C)C(C)(C)S.O  69.8 ± 0.6
C=C(N)C(=O)N(O)CCl>>C=C(N)C(=O)/N=C\Cl.O  75.3 ± 0.6
CO[SiH2]OC(O)CCO>>CO[SiH2]O/C=C\CO.O  73.6 ± 0.6